Lowest calculated barriers found (electronic energies, gas phase; relative to separate molecules; products apart, ions in contact; closed-shell steps only)

{
  "reactant": "C=C(C)C(=C)C(=C)P(C)N",
  "reactions_kcal_mol": [
    {
      "product": "C=C(C)C(=C)C(C)=P(C)=N",
      "barrier": 59.5,
      "reaction_energy": 19.4,
      "error": 0.7,
      "type": "[1,4] hydrogen shift"
    },
    {
      "product": "C=C1C(=C(C)C)CCP1N",
      "barrier": 66.0,
      "reaction_energy": -14.8,
      "error": 2.1
    }
  ]
}

{
  "reactant": "C=C/C(N)=C/B(N)C(C)N",
  "reactions_kcal_mol": [
    {
      "product": "C[C@@H](N)B(N)[C@H]1CC=C1N",
      "barrier": 45.8,
      "reaction_energy": 12.4,
      "error": 0.7,
      "type": "ring closure (ring of 4)"
    },
    {
      "product": "C[C@@H](N)B(N)[C@@H]1C(=N)[C@@H]1C",
      "barrier": 70.0,
      "reaction_energy": 21.8,
      "error": 2.2
    },
    {
      "product": "C/C=C(N)\\C=[B-](/N)C(C)=[NH2+]",
      "barrier": 70.2,
      "reaction_energy": 23.4,
      "error": 2.1,
      "type": "[1,6] hydrogen shift"
    },
    {
      "product": "C=C/C(N)=C/BN.CC=N",
      "barrier": 77.7,
      "reaction_energy": 21.7,
      "error": 0.7
    },
    {
      "product": "C=C=C(N)/C=[B-](\\[NH3+])C(C)N",
      "barrier": 84.5,
      "reaction_energy": 52.0,
      "error": 0.7
    }
  ]
}

{
  "reactant": "CC#CC(C)(F)PC",
  "reactions_kcal_mol": [
    {
      "product": "C=P.CC=C=C(C)F",
      "barrier": 46.8,
      "reaction_energy": 30.9,
      "error": 0.6
    },
    {
      "product": "CC#C/C(C)=P\\C.F",
      "barrier": 50.7,
      "reaction_energy": 5.0,
      "error": 0.6,
      "type": "loss of hydrogen fluoride"
    },
    {
      "product": "CC#C/C(C)=P/C.F",
      "barrier": 52.8,
      "reaction_energy": 7.5,
      "error": 0.6,
      "type": "loss of hydrogen fluoride"
    },
    {
      "product": "C=C=C=C(C)PC.F",
      "barrier": 62.8,
      "reaction_energy": 18.3,
      "error": 0.6,
      "type": "loss of hydrogen fluoride"
    }
  ]
}

{
  "reactant": "CC1=C(O/C=N\\C(F)=C=N)N1",
  "reactions_kcal_mol": [
    {
      "product": "CC1=NC12OC=NC(F)=C2N",
      "barrier": 8.2,
      "reaction_energy": -85.0,
      "error": 0.8
    }
  ]
}

{
  "reactant": "CO/N=C(\\C)Cl.ClC1CNOC1",
  "reactions_kcal_mol": [
    {
      "product": "CO/N=C(\\C)N1CC(Cl)CO1.Cl",
      "barrier": 33.4,
      "reaction_energy": -8.7,
      "error": 0.9
    },
    {
      "product": "CON[C@@](C)(Cl)N1C[C@H](Cl)CO1",
      "barrier": 45.7,
      "reaction_energy": -11.4,
      "error": 0.8,
      "type": "addition"
    }
  ]
}

{
  "reactant": "C=C1NC1=O.ClC1=C=NC=C1",
  "reactions_kcal_mol": [
    {
      "product": "O=C1N[C@@]12C[C@]21N=CC=C1Cl",
      "barrier": -6.5,
      "reaction_energy": -91.7,
      "error": 2.2,
      "type": "[2+1] cycloaddition"
    }
  ]
}

{
  "reactant": "C=C(Cl)N1C[C@@H](PC)[C@@H]1C",
  "reactions_kcal_mol": [
    {
      "product": "C=CC(C/N=C(/C)Cl)PC",
      "barrier": 41.4,
      "reaction_energy": -11.9,
      "error": 0.7
    },
    {
      "product": "C=CC(C/N=C(\\C)Cl)PC",
      "barrier": 45.0,
      "reaction_energy": -7.9,
      "error": 0.7
    },
    {
      "product": "C/C=C(/C/N=C(\\C)Cl)PC",
      "barrier": 52.3,
      "reaction_energy": -9.5,
      "error": 2.1
    },
    {
      "product": "C=C=N[C@@H](C)[C@@H](CCl)PC",
      "barrier": 73.2,
      "reaction_energy": -0.7,
      "error": 0.7
    }
  ]
}

{
  "reactant": "C=NCC#CF.O=C=C1SCS1",
  "reactions_kcal_mol": [
    {
      "product": "C=[N+]=CC#CF.[O-]C=C1SCS1",
      "barrier": 32.2,
      "reaction_energy": 14.6,
      "error": 2.2,
      "type": "hydrogen transfer between molecules"
    }
  ]
}